Easiest reactions found, calculated (gas phase, electronic energies; products apart; closed-shell steps only)

# N=CCONO

| product | reaction energy (kcal/mol) | barrier (kcal/mol) |
|---|---|---|
| N=CCO.N=O | -3.8 ± 0.4 | 45.2 ± 0.4 |
| N=CC=O.NO | -19.6 ± 0.4 | 64.2 ± 0.4 |
| NC1CONO1 | -11.3 ± 0.4 | 72.2 ± 0.5 |


# CB1NCCCN1

| product | reaction energy (kcal/mol) | barrier (kcal/mol) |
|---|---|---|
| C[BH-]1NCCC=[NH+]1 | 45.5 ± 0.5 | 75.1 ± 0.5 |
| CBNCCC=N | 43.8 ± 0.5 | 77.1 ± 0.5 |
| C=CCNB(C)N | 13.7 ± 0.5 | 80.5 ± 0.5 |
| C=CNB(C)NC | 16.2 ± 0.5 | 89.5 ± 2.1 |
| B1=NCCCN1.C | 73.0 ± 0.5 | 89.6 ± 0.5 |
| C=NB(C)NCC | 26.2 ± 0.5 | 116.5 ± 0.5 |


# CSN1COCCC1N

| product | reaction energy (kcal/mol) | barrier (kcal/mol) |
|---|---|---|
| C=S.NC1CCOCN1 | 19.4 ± 0.6 | 58.1 ± 0.7 |
| CSNCOCCC=N | 16.6 ± 0.6 | 63.4 ± 0.6 |
| [CH]N(SC)C(N)CCO | 45.3 ± 0.6 | 63.5 ± 0.6 |
| CS.NC1=NCOCC1 | -1.7 ± 0.6 | 65.2 ± 2.1 |
| CCOCN(C=N)SC | 6.9 ± 0.6 | 94.3 ± 0.6 |


# CO[C@H](O)O[C@H](CO)C(C)=S

| product | reaction energy (kcal/mol) | barrier (kcal/mol) |
|---|---|---|
| C=O.COC(O)O/C=C(\C)S | 24.4 ± 0.8 | 39.1 ± 0.8 |
| CC(=S)C(O)CO.COC=O | -3.0 ± 0.8 | 47.1 ± 0.8 |
| CC(=S)C(CO)OC=O.CO | 3.6 ± 0.8 | 47.5 ± 0.8 |
| C/C(S)=C\CO.COC(=O)O | -11.8 ± 0.8 | 49.2 ± 0.8 |
| C=C(OC(O)OC)C(C)=S.O | 11.6 ± 0.8 | 71.0 ± 0.8 |


# C=CC1=C([C]N)C1

| product | reaction energy (kcal/mol) | barrier (kcal/mol) |
|---|---|---|
| C=CC(=C)C#CN | -42.9 ± 0.5 | 10.4 ± 0.5 |
| NC1=C2CC2=CC1 | -14.0 ± 0.5 | 26.7 ± 0.5 |
| C=CC(C)=C=C=N | -43.2 ± 0.5 | 39.3 ± 0.5 |
| C=CC1CC1=C=N | -33.2 ± 0.5 | 48.2 ± 0.5 |
| C=CC1=C(C=N)C1 | -31.9 ± 0.6 | 54.2 ± 0.5 |


# CC(=O)C1C[O+]1[BH2-]COC#CBr

| product | reaction energy (kcal/mol) | barrier (kcal/mol) |
|---|---|---|
| CC(=O)CCOBCOC#CBr | -58.1 ± 0.8 | 40.0 ± 0.8 |
| CC(=O)C(C)OBCOC#CBr | -58.4 ± 0.8 | 45.3 ± 0.8 |


# CPCCNCN=N

| product | reaction energy (kcal/mol) | barrier (kcal/mol) |
|---|---|---|
| CPCCN/C=N/N | -11.3 ± 0.6 | 62.8 ± 0.6 |


# C=CC1(O)OC(C)=C1O

| product | reaction energy (kcal/mol) | barrier (kcal/mol) |
|---|---|---|
| C=C/C(O)=C(/O)C(C)=O | -35.8 ± 0.4 | 15.0 ± 0.4 |